Loss of ammonia, calculated barrier and reaction energy (electronic energies, gas phase; products apart; closed-shell steps only; machine-learned potential)

(barrier, reaction energy; kcal/mol)
COC(N)(O)/C(Cl)=C/S → COC(=O)/C(Cl)=C/S.N: 36.2 ± 0.6, -3.4 ± 0.6
CC/C(C)=C(/CCO)SN → C/C=C(\C)C(=S)CCO.N: 50.8 ± 0.7, 6.2 ± 0.7
CC(C)(N)CC(F)NCN → C=NC(F)CC(C)(C)N.N: 52.1 ± 0.7, 16.4 ± 0.7
N=C(O)C#C/C=N/N → N.N#CC#CC(=N)O: 57.5 ± 0.6, -14.9 ± 0.6
C[C@H](N)C[C@](O)(F)Cl → C/C=C/C(O)(F)Cl.N: 61.7 ± 0.6, 17.6 ± 0.6
CC[C@](N)(C=C=N)[C@@H](Br)CF → CC/C(C=C=N)=C(\Br)CF.N: 64.7 ± 0.8, 13.8 ± 0.8
NPC1CC1 → N.P=C1CC1: 66.1 ± 0.3, 35.0 ± 0.3
CC(C)(N)CC(F)NCN → CC(C)=CC(F)NCN.N: 67.4 ± 0.7, 16.1 ± 0.7
N[C@H]1CC[C@H](Cl)S1 → ClC1CC=CS1.N: 71.7 ± 0.5, 16.3 ± 0.5
C[C@H](N)[C@@](Cl)(Br)[Si@H](C)F → C=C[C@@](Cl)(Br)[Si@H](C)F.N: 75.3 ± 0.7, 19.3 ± 0.6